Calculated relative energies of isomers, kJ/mol (gas phase, no zero-point energy; best shapes found; machine-learned potential)

C/N=C(N)/C(C)=C\SO  0
C/N=C(N)\C(C)=C/SO  19 ± 3
CS/C=C(C)\C(N)=N\O  66 ± 3
C/C(C=S)=C(\N)N(C)O  119 ± 3
CC(C=S)/C(N)=[N+](/C)[O-]  152 ± 3

CCC1=CCC=C1  0
C#C/C(=C\C)CC  126 ± 1
C#CC(C=C)CC  154 ± 1
C=CC1(CC)C=C1  232 ± 1

C/C=C1/CC=CC1=O  0
C[C@H]1[C@@H]2C=CC(=O)[C@H]12  34 ± 1
C=CC1=C(O)C=CC1  43 ± 1
C=C[C@]12C[C@H]1CC2=O  133 ± 1

FC1=C(F)C(=S)CC1  0
FCCC(F)=C=C=S  129 ± 2
FC(=S)C(F)=C1CC1  139 ± 2
FC(=C=S)C1(F)CC1  174 ± 2